Loss of hydrogen cyanide, calculated (gas phase, electronic energies; products apart; closed-shell steps only; ±0.7 kcal/mol)

(barrier, reaction energy; kcal/mol)
N#CC/C=C(/CCl)C1CC1 | C#N.C=CC(CCl)=C1CC1 | 69.3 | 35.6
CC(=O)/C(=C/CC#N)C1CC1 | C#N.C=CC(C(C)=O)=C1CC1 | 67.6 | 35.1
C=NN(C)C(C)(C)NO | C#N.CNC(C)(C)NO | 57.0 | -12.7
C[C@@H]1OCN1[C@@](C)(N)C=N | C#N.CCOC/N=C(/C)N | 76.0 | -6.8
CCC(=N)OC=N | C#N.CCC(N)=O | 20.8 | -7.6
C=NOC(C)SC#N | C#N.CC(O)SC#N | 56.4 | -25.1